Computed reactions, easiest found (gas phase, electronic energies; products apart)

product, reaction energy, barrier (kcal/mol)

CP(CCl)N(N)CCO
CP(Cl)CN(N)CCO	-10.0 ± 0.6	46.4 ± 0.6
CP(N)(CCl)=NCCO	-32.8 ± 0.6	63.6 ± 2.1  ([1,2] shift of a group)
CCP(Cl)N(N)CCO	-25.1 ± 0.6	64.1 ± 0.7
C=CN(N)P(C)CCl.O	5.1 ± 0.6	73.0 ± 0.6  (loss of water)
C=CO.CP(CCl)NN	14.6 ± 0.6	85.4 ± 0.7